Calculated start, saddle point and product (gas phase, no zero-point energy; from a machine-learned potential, ±3 kJ/mol)

C[C@@H]1OCC[C@@H](CCl)O1 → C=C1CCOC(C)O1.Cl (loss of hydrogen chloride)

Reactant (Å):
C -1.42 1.74 -0.17
C -0.45 1.18 0.86
O 0.88 1.54 0.60
C 1.45 0.87 -0.51
C 1.34 -0.64 -0.32
C -0.11 -0.99 -0.05
C -0.27 -2.43 0.34
Cl -1.99 -2.91 0.42
O -0.59 -0.21 1.04
H -2.44 1.48 0.13
H -1.33 2.82 -0.20
H -1.25 1.35 -1.17
H -0.67 1.60 1.84
H 2.48 1.19 -0.57
H 0.94 1.16 -1.44
H 1.95 -0.94 0.54
H 1.70 -1.16 -1.20
H -0.71 -0.80 -0.95
H 0.20 -3.08 -0.39
H 0.15 -2.60 1.33

Transition state (Å), 255 kJ/mol above it:
C -1.40 1.52 0.05
C -0.26 1.23 1.00
O 1.00 1.62 0.51
C 1.43 0.88 -0.62
C 1.49 -0.60 -0.26
C 0.19 -0.99 0.39
C -0.33 -2.29 0.39
Cl -2.03 -2.21 -1.42
O -0.25 -0.15 1.39
H -2.34 1.30 0.55
H -1.38 2.57 -0.23
H -1.37 0.91 -0.85
H -0.39 1.77 1.93
H 2.41 1.27 -0.87
H 0.76 1.03 -1.46
H 2.30 -0.77 0.46
H 1.68 -1.21 -1.14
H -0.66 -1.10 -0.50
H 0.13 -3.06 -0.21
H -1.12 -2.56 1.06

Product (Å), at 43 kJ/mol:
C -1.46 1.44 0.31
C -0.20 1.22 1.11
O 0.97 1.64 0.47
C 1.29 0.84 -0.66
C 1.49 -0.60 -0.21
C 0.32 -1.05 0.61
C -0.23 -2.27 0.56
Cl -1.44 -1.29 -2.58
O -0.12 -0.15 1.54
H -2.32 1.17 0.91
H -1.53 2.49 0.03
H -1.48 0.83 -0.60
H -0.23 1.78 2.04
H 2.20 1.26 -1.08
H 0.51 0.90 -1.42
H 2.39 -0.63 0.42
H 1.64 -1.27 -1.06
H -1.11 -1.59 -1.37
H 0.20 -3.02 -0.08
H -1.04 -2.53 1.21

Bond lengths, start to saddle to product (Å; atoms in order): C6–H18 1.10, 1.24, 2.51; C7–Cl8 1.78, 2.48, 3.51; Cl8–H18 2.83, 1.99, 1.29